Calculated relative energies of isomers, kcal/mol (gas phase, no zero-point energy; best shapes found)

Cl[C@H]1CON[C@@H]2[SiH2]ON=C12 < O=NC1=C(Cl)COC1N[SiH3] < N=C/C(N=O)=C(/Cl)CO[SiH3] < N=C([SiH3])/C(N=O)=C(/Cl)CO < C=C(Cl)C(/C=[NH+]\[O-])=N/O[SiH3] < NC([SiH3])/C(N=O)=C(/Cl)C=O < O/N=C1\C(Cl)=CONC1[SiH3] < O=NC1=C(Cl)CONC1[SiH3]
0.0, 8.5 ± 0.7, 9.2 ± 0.7, 26.7 ± 0.7, 27.3 ± 0.7, 29.2 ± 2.1, 39.8 ± 0.7, 54.8 ± 0.7

---

C=C/C(Cl)=C/CC=C=O < C=C=C(Cl)/C=C(\O)C=C < C=C=C(Cl)CCC=C=O < C=C=C(Cl)/C=C(/O)C=C < C=C=C(Cl)C1CC=C1O < C#C[C@]1(Cl)[C@@H]2CC[C@@]21O
0.0, 16.0 ± 0.6, 16.2 ± 0.6, 19.3 ± 0.6, 27.4 ± 0.6, 38.9 ± 0.6